Computed reactions and their energies (gas phase, electronic energies; closed-shell steps only; ±2 kJ/mol)

C=C1CN[NH:1]C1=[O:2]>>C=C1CN[N:1]=C1[OH:2]
broken N1–H3; formed O2–H3
ΔE +20 kJ/mol

O=C1N[NH:2]CC1=[CH2:1]>>[O-]C1=C([CH3:1])C[N:2]=[NH+]1
broken N2–H3; formed C1–H3
ΔE +83 kJ/mol

C1NNC(=[O:2])C1=[CH2:1]>>C1NNC2=C1[CH2:1][O:2]2
formed C1–O2
ΔE +258 kJ/mol

C=[C:1]1C(=O)NN[CH2:2]1>>C=[C:1]=C([O-])N[NH+]=[CH2:2]
broken C1–C2
ΔE +353 kJ/mol

C=C1C[NH:1]N[C:2]1=[O:3]>>C=C1C[N:1]2N[C:2]12[OH:3]
broken N1–H4; formed N1–C2, O3–H4
ΔE +197 kJ/mol